Calculated reactions (gas phase, electronic energies; closed-shell steps only; machine-learned potential)

CC(=O)CCOCOCP(C)C

| product | barrier (eV) | kind |
|---|---|---|
| C/C(O)=C/COCOCP(C)C | 3.09 ± 0.04 | [1,3] hydrogen shift |
| C=O.CC(=O)CCOCP(C)C | 3.35 ± 0.04 | loss of formaldehyde |
| CC(=O)CC=O.COCP(C)C | 3.36 ± 0.04 |  |
| CC(=O)CCOC=O.CP(C)C | 3.57 ± 0.09 |  |
| COCCC(C)=O.CP(C)C=O | 3.86 ± 0.04 |  |

C=C(C)COCOCc1ccncc1

| product | barrier (eV) | kind |
|---|---|---|
| C=C(C)C.O=COCc1ccncc1 | 1.97 ± 0.04 |  |

C#CCOCOCC(C)(C)C

| product | barrier (eV) | kind |
|---|---|---|
| C=C=C.CC(C)(C)COC=O | 2.08 ± 0.02 |  |
| C#CC=O.COCC(C)(C)C | 3.36 ± 0.02 |  |
| C#CCOCOC(C)(C)CC | 4.13 ± 0.02 |  |